Calculated reaction energies (gas phase, electronic energies; products apart; closed-shell steps only)

From C=NC(N)(CSC)C(N)N
1. C=N.CSCC(=N)C(N)N; energy change 80 ± 3 kJ/mol
2. [CH2-][NH+]1CSCC1(N)C(N)N; energy change 190 ± 3 kJ/mol
3. C/C=N/C(N)(CS)C(N)N; energy change -30 ± 3 kJ/mol


From C=CNC1=C(C)N1N
1. C=C/N=C1N=C/1C.N; energy change -122 ± 2 kJ/mol


From CC(=S)/C=C(\F)C1C=C1O
1. CC(=S)C/C(F)=C\C=C=O; energy change -158 ± 3 kJ/mol
2. CC(=S)/C=C(\F)CC=C=O; energy change -159 ± 3 kJ/mol


From CC1(C)O[C@H]2C[C@H]21
1. CC(C)=CCC=O; energy change -117 ± 1 kJ/mol
2. C=C1COC1(C)C; energy change -41 ± 1 kJ/mol
3. CC1(C)CC1C=O; energy change -103 ± 1 kJ/mol
4. C1=CC1.CC(C)=O; energy change 104 ± 1 kJ/mol


From F[C@@H]1C[C@]2(CO2)C1
1. O=C[C@@H]1C[C@@H](F)C1; energy change -93 ± 2 kJ/mol
2. OCC1=CC(F)C1; energy change -29 ± 2 kJ/mol
3. C1=CC2(C1)CO2.F; energy change 79 ± 2 kJ/mol
4. C=C1COC(F)C1; energy change -129 ± 2 kJ/mol
5. F[C@H]1CC[C@@]12CO2; energy change -4 ± 2 kJ/mol


From N[C@]12[SiH2]S[C@@]1(C=O)C2(Cl)Cl
1. N=C1[SiH2]S/C(=C/O)C1(Cl)Cl; energy change -61 ± 3 kJ/mol
2. NC(=C(Cl)Cl)C1(C=O)[SiH2]S1; energy change -46 ± 3 kJ/mol
3. NC1(C(Cl)Cl)[SiH2]SC1=C=O; energy change -30 ± 3 kJ/mol
4. NC1=[SiH]S/C(=C/O)C1(Cl)Cl; energy change 10 ± 3 kJ/mol


From CCC(O)C#CCSC
1. C=C=CC(O)CC.C=S; energy change 106 ± 3 kJ/mol
2. C=C=C=C(O)CC.CS; energy change 101 ± 3 kJ/mol
3. CCC=C=C=CSC.O; energy change 64 ± 3 kJ/mol
4. CCC1O/C1=C/CSC; energy change 20 ± 3 kJ/mol
5. C#CCSC.CCC=O; energy change 64 ± 3 kJ/mol


From FC1(F)C=NCS1
1. C=NC1SC1(F)F; energy change 95 ± 2 kJ/mol
2. C=NC(F)C(F)=S; energy change 85 ± 2 kJ/mol
3. F.Fc1cncs1; energy change 13 ± 2 kJ/mol
4. FC1(F)[CH-][NH+]=CS1; energy change 111 ± 2 kJ/mol
5. F.FC1=C=NCS1; energy change 314 ± 2 kJ/mol
6. [C-]#[N+]CSC(F)F; energy change 103 ± 2 kJ/mol


From CSC1=NNO1
1. CSC(=O)N=N; energy change -190 ± 2 kJ/mol
2. CSC1=[NH+][N-]O1; energy change 63 ± 2 kJ/mol
3. CN1NOC1=S; energy change -26 ± 2 kJ/mol
4. COC(=S)N=N; energy change -127 ± 2 kJ/mol


From C/C(N)=C/C=C=CON
1. CC(=N)/C=C\C=C\ON; energy change -65 ± 3 kJ/mol


From N=C1C=CC(F)(F)O1
1. N#C/C=C\C(O)(F)F; energy change 22 ± 2 kJ/mol
2. N=C=CC(F)C(=O)F; energy change 97 ± 2 kJ/mol
3. N=C1OC(F)=CC1F; energy change 86 ± 2 kJ/mol
4. O=C1NC1C=C(F)F; energy change 191 ± 2 kJ/mol
5. NC1=C=CC(F)(F)O1; energy change 200 ± 2 kJ/mol
6. F.N=C1C=C=C(F)O1; energy change 338 ± 2 kJ/mol
7. FC1(F)C=CC=NO1; energy change 164 ± 2 kJ/mol
8. C=CC(F)(F)OC#N; energy change 118 ± 2 kJ/mol


From C=CC1(N)OCO1
1. C=CC(N)=O.C=O; energy change -50 ± 2 kJ/mol